Computed activation energies (gas phase, electronic energies; relative to separate molecules; closed-shell steps only)

{
 "reactant": "N=C=C(O)CCP",
 "reactions_kcal_mol": [
  {
   "product": "N=CC(=O)CCP",
   "barrier": 45.8,
   "error": 0.5,
   "type": "[1,3] hydrogen shift"
  },
  {
   "product": "N=C[C@]1(O)C[C@@H]1P",
   "barrier": 50.6,
   "error": 2.1
  },
  {
   "product": "N#CC(=O)CCP.[H][H]",
   "barrier": 63.4,
   "error": 0.5,
   "type": "loss of hydrogen"
  },
  {
   "product": "OC1(CCP)C=N1",
   "barrier": 64.6,
   "error": 0.5
  },
  {
   "product": "O=CCCP.[C-]#[NH+]",
   "barrier": 66.8,
   "error": 0.5
  }
 ]
}

{
 "reactant": "Br.C=CC1C=CCC1",
 "reactions_kcal_mol": [
  {
   "product": "C=C[C@H]1CCC[C@H]1Br",
   "barrier": 28.3,
   "error": 0.6,
   "type": "addition"
  },
  {
   "product": "C[C@H](Br)[C@H]1C=CCC1",
   "barrier": 28.7,
   "error": 0.6,
   "type": "addition"
  },
  {
   "product": "C=C[C@H]1CCC[C@@H]1Br",
   "barrier": 31.0,
   "error": 0.6,
   "type": "addition"
  },
  {
   "product": "C=C[C@H]1CC[C@H](Br)C1",
   "barrier": 33.1,
   "error": 0.6,
   "type": "addition"
  },
  {
   "product": "BrCCC1C=CCC1",
   "barrier": 36.4,
   "error": 0.6,
   "type": "addition"
  }
 ]
}

{
 "reactant": "CC(=N)[C@]1(C)NC[SiH2][C@H]1F",
 "reactions_kcal_mol": [
  {
   "product": "C/C(N)=C(\\C)C(F)[SiH2]C=N",
   "barrier": 59.2,
   "error": 0.7
  },
  {
   "product": "C[C@@H]1N[Si@H]2CN[C@]1(C)[C@@H]2F",
   "barrier": 68.8,
   "error": 0.9
  },
  {
   "product": "CC(=N)/C(C)=N/C[SiH2]CF",
   "barrier": 70.8,
   "error": 2.1
  },
  {
   "product": "CC(=N)C1(C)C=[SiH]CN1.F",
   "barrier": 71.0,
   "error": 0.7,
   "type": "loss of hydrogen fluoride"
  }
 ]
}